Computed barriers and reaction energies (electronic energies, gas phase; relative to the pair in contact; products in contact; machine-learned potential, ±0.7 kcal/mol)

C=[NH2+:2].O=C=Cc1cc[cH:1]o1 → C=[NH:2].O=C=CC1=[O+][CH2:1]C=C1 (hydrogen transfer between molecules): broken N2–H3; formed C1–H3; activation energy 11.3 kcal/mol, energy change +0.1 kcal/mol

C=[NH2+:2].O=C=Cc1occ[cH:1]1 → C=[NH:2].[O+]#C/C=C1/OC=C[CH2:1]1 (hydrogen transfer between molecules): broken N2–H3; formed C1–H3; activation energy 13.1 kcal/mol, energy change +5.0 kcal/mol

O=[C:1]=Cc1ccco1.[NH2+]=[CH2:2] → N[CH2:2][C:1](=O)/C=C1\C=CC=[O+]1 (addition): formed C1–C2; activation energy 14.5 kcal/mol, energy change -3.8 kcal/mol

O=C=[CH:1]c1occ[cH:2]1.[CH2:3]=[NH2+:4] → O=C=[C:1]=C1OC=C[CH:2]1[NH2+:4][CH3:3] (addition): broken C1–H5; formed C2–N4, H5–C3; activation energy 42.5 kcal/mol, energy change +10.1 kcal/mol

N#C[CH2-:2].O=C=CCC[OH:1] → N#C[CH3:2].O=C=CCC[O-:1] (hydrogen transfer between molecules): broken O1–H3; formed H3–C2; activation energy 4.5 kcal/mol, energy change +1.6 kcal/mol

O=[C:1]=CCC[OH:2].[CH2-]C#[N:3] → C=C=[NH:3].[O-][C:1]1=CCC[O:2]1 (exchange): broken O2–H4; formed C1–O2, H4–N3; activation energy 6.0 kcal/mol, energy change -0.9 kcal/mol

N#C[CH2-:2].O=C=[CH:1]CCO → N#C[CH3:2].[O-]C#[C:1]CCO (hydrogen transfer between molecules): broken C1–H3; formed H3–C2; activation energy 6.1 kcal/mol, energy change -10.9 kcal/mol

CC(=O)[O-:2].O=C=[CH:1]CF → CC(=O)[OH:2].[O-]C#[C:1]CF (hydrogen transfer between molecules): broken C1–H3; formed H3–O2; activation energy 7.5 kcal/mol, energy change +5.1 kcal/mol

CC(=O)[O-:2].O=C=[CH:1]CF → CC(=O)[O:2][CH:1]([C-]=O)CF (addition): formed C1–O2; activation energy 43.6 kcal/mol, energy change +37.0 kcal/mol